Computed reactant, transition state and product (gas phase, electronic energies; ±0.7 kcal/mol)

C=C(CO/C=C/CF)OC → C=C(CC(C=O)CF)OC ([3,3] sigmatropic shift)

Reactant (Å):
C 0.64 1.93 0.46
C 1.15 0.79 -0.02
C 0.94 0.33 -1.43
O 0.60 -1.04 -1.54
C -0.66 -1.40 -1.18
C -1.64 -0.62 -0.73
O 1.96 -0.06 0.65
C 2.26 0.28 1.99
C -2.99 -1.16 -0.40
F -3.07 -2.52 -0.66
H -0.00 2.52 -0.18
H 0.85 2.31 1.45
H 1.88 0.42 -1.97
H 0.19 0.96 -1.91
H -0.81 -2.46 -1.33
H -1.50 0.43 -0.56
H 2.90 -0.51 2.37
H 1.35 0.34 2.59
H 2.78 1.24 2.04
H -3.23 -1.02 0.65
H -3.77 -0.68 -1.00

Transition state (Å), 35 kcal/mol above it:
C 0.23 1.27 0.26
C 1.30 0.61 -0.31
C 1.51 0.73 -1.68
O 0.00 -0.37 -2.35
C -0.72 -0.79 -1.38
C -1.52 0.07 -0.65
O 1.87 -0.49 0.25
C 1.62 -0.72 1.63
C -2.40 -0.39 0.47
F -1.74 -1.34 1.25
H -0.10 2.18 -0.22
H -0.04 1.14 1.30
H 2.28 0.14 -2.15
H 1.18 1.62 -2.18
H -0.56 -1.81 -1.01
H -1.80 1.00 -1.12
H 2.23 -1.57 1.90
H 0.57 -0.96 1.80
H 1.90 0.15 2.22
H -2.67 0.44 1.12
H -3.31 -0.86 0.11

Product (Å), at -14 kcal/mol:
C -0.24 0.73 0.36
C 1.15 0.71 -0.20
C 1.85 1.79 -0.55
O -1.35 -2.09 -1.65
C -1.02 -1.45 -0.68
C -1.23 0.05 -0.58
O 1.67 -0.54 -0.44
C 2.16 -1.19 0.73
C -2.66 0.28 -0.13
F -2.84 -0.23 1.15
H -0.54 1.76 0.53
H -0.27 0.23 1.33
H 2.83 1.69 -0.98
H 1.43 2.78 -0.42
H -0.58 -1.95 0.20
H -1.15 0.45 -1.59
H 2.50 -2.17 0.42
H 1.38 -1.30 1.49
H 2.99 -0.62 1.15
H -2.89 1.35 -0.09
H -3.37 -0.22 -0.79

Bond lengths, start to saddle to product (Å; atoms in order): C3–O4 1.41, 1.98, 5.15; C1–C6 3.62, 2.32, 1.53